Hydrogen shift, calculated barrier and reaction energy (electronic energies, gas phase; closed-shell steps only; ±3 kJ/mol)

(barrier, reaction energy; kJ/mol)
- CC(=O)C(=O)Cc1ccncc1 → CC(=O)C(=O)/C=C1/C=CN=CC1: 378, 101
- CC1OCBN1C → CC1=[N+](C)[BH2-]CO1: 240, 40
- CN1CN=C2CCN(C=O)C21 → CN1C[N-]C2=CC[NH+](C=O)C21: 367, 270
- CCC(=O)C(=O)Cc1ccc(F)cc1 → CCC(=O)C(=O)/C=C1/C=CC(F)=CC1: 374, 108
- CC(=O)C(=O)Cc1ccc(C#N)cc1 → CC(=O)C(=O)/C=C1/C=CC(C#N)=CC1: 374, 104
- C/N=C1\CCNC1 → C[N-]C1=CC[NH2+]C1: 262, 192